Substituent effects on [R]C=C[N+](=O)[O-] with methylborane (addition), calculated (gas phase, no zero-point energy; relative to separate molecules; lowest routes found; machine-learned potential, ±0.7 kcal/mol)

R = chloro: BC.O=[N+]([O-])/C=C/Cl → CBO/[N+]([O-])=C\CCl

| R | barrier (kcal/mol) | reaction energy (kcal/mol) |
|---|---|---|
| isopropyl | 7.0 | -50.3 |
| chloro | 8.3 | -54.2 |
| H | 7.3 | -53.2 |
| methylsulfonyl | 12.6 | -59.5 |
| cyanomethyl | 9.2 | -52.4 |